[R]C=CCCl with bromide: calculated barriers for 14 substituents R (gas phase, electronic energies; relative to the pair in contact; products in contact; lowest routes found; machine-learned potential, ±3 kJ/mol)

R = trifluoromethoxy: FC(F)(F)O/C=C/CCl.[Br-] → C=CC(Br)OC(F)(F)F.[Cl-]

| R | barrier (kJ/mol) | reaction energy (kJ/mol) |
|---|---|---|
| allyl | 94 | +20 |
| amino | 94 | +57 |
| aminomethyl | 98 | +7 |
| isopropyl | 101 | +19 |
| 2-furyl | 105 | +43 |
| formyl | 106 | +58 |
| 2-thienyl | 108 | +29 |
| dihydroxyboryl | 109 | +10 |
| methoxycarbonyl | 110 | +48 |
| 4-aminophenyl | 111 | +32 |
| phenyl | 112 | +32 |
| trifluoromethoxy | 113 | +35 |
| 4-fluorophenyl | 113 | +31 |
| 4-pyridyl | 116 | +31 |